Loss of hydrogen bromide: 10 computed examples (electronic energies, gas phase; products apart; closed-shell steps only; from a machine-learned potential)

(barrier, reaction energy; kJ/mol)
BrC1N=CCO1 → Br.c1cocn1: 118 ± 2, -1 ± 2
CC/C(OC)=C(/C)CBr → Br.C=C(C)/C(=C\C)OC: 121 ± 3, +77 ± 3
CC1(Br)CNCCS1 → Br.C=C1CNCCS1: 144 ± 2, +100 ± 2
C=C[C@@](O)(F)[C@@](S)(Br)[C@@H](C)S → Br.C=CC(O)(F)/C(S)=C(\C)S: 145 ± 3, +56 ± 3
CC1(Br)CNCCS1 → Br.CC1=CNCCS1: 148 ± 2, +70 ± 3
C=CC(C)(Br)CN → Br.C=C/C(C)=C/N: 189 ± 2, +53 ± 2
C=NC(N)(Br)CO → Br.OCC1=NCN1: 195 ± 2, +116 ± 2
C=CC(C)(Br)CN → Br.C=C=C(C)CN: 233 ± 2, +137 ± 2
C[C@@]1(Br)C(=O)C[C@H]1O → Br.C=C1C(=O)CC1O: 250 ± 2, +98 ± 2
C[C@@]1(Br)C(=O)C[C@H]1O → Br.CC1=C(O)CC1=O: 265 ± 9, +49 ± 2